Isomers, calculated energies in kcal/mol (electronic energies, gas phase; best shapes found; ±0.6 kcal/mol)

C=C/C=C\C(=O)NCC  0
CC/N=C1\C=CCCO1  10
CCNC1=CC=CCO1  12
CCN=C=CCCC=O  27
CC[N-]C1=CC=CC[OH+]1  64